Calculated barriers for different R in [R]COCOC with bromide (substitution at carbon) (electronic energies, gas phase; relative to the pair in contact; products in contact; lowest routes found; ±0.7 kcal/mol)

R = methoxymethyl: COCCOCOC.[Br-] → CBr.COCCOC[O-]

| R | barrier (kcal/mol) | reaction energy (kcal/mol) |
|---|---|---|
| fluoromethyl | 39.0 | 35.6 |
| methylsulfinyl | 42.6 | 36.4 |
| tert-butyl | 45.3 | 41.8 |
| methylthio | 45.7 | 39.6 |
| methoxymethyl | 44.5 | 41.3 |
| H | 39.6 | 36.5 |